Addition, calculated reaction energy and barrier (gas phase, electronic energies; relative to separate molecules; closed-shell steps only; from a machine-learned potential)

reaction energy, barrier in kcal/mol
CC1C=C(Cl)C1.S=C1C[C@@H]2O[C@H]12 | C[C@H]1C=C(Cl)[C@@H]1S[C@H]1C[C@@H]2O[C@@H]21 | -22 ± 1 | 22 ± 1
CCCC(=O)F.CN=C=NS | CCCC(O)(F)/C(N=S)=N\C | 20 ± 2 | 50 ± 1
CC(S)=C(N)N.CC1=CC1(N)F | CC(=S)C(N)(N)[C@@H]1[C@@H](C)[C@]1(N)F | -34 ± 1 | 15 ± 1
C/C(BO)=C/N.COC(C)P | CO[C@@H](C)P[C@H](N)[C@H](C)BO | -13 ± 1 | 44 ± 1
CNSC(C)C.O=C/C=C/F | CC(C)SNCC(O)/C=C/F | -14 ± 1 | 80 ± 1
CC(S)ON=S.NC(F)C(=O)Cl | C[C@@H](ON=S)S[C@@](O)(Cl)[C@@H](N)F | -7 ± 1 | 43 ± 1
C=C=CN.O=C1PCC1Cl | C=CC(N)OC1=C(Cl)CP1 | -22 ± 1 | 21 ± 1
C=C(CS)NO.NSC1=NC1 | C=C(CS)N(O)C1(SN)CN1 | -22 ± 1 | 39 ± 1
CC(S)=C(N)N.CC1=CC1(N)F | C/C(S)=C(\N)N[C@@]1(C)C[C@@]1(N)F | -34 ± 1 | 41 ± 1
COC(S)C#N.O=CC/C=C/O | COC(S)C(=N)O/C=C\C=C\O | -10 ± 1 | 35 ± 1